Computed reactions, easiest found (gas phase, electronic energies; reactants and products apart; from a machine-learned potential, ±3 kJ/mol)

# CC(=O)/C=C/C#N.[SiH4]
→ C/C(=C/CC#N)O[SiH3]: barrier 124 kJ/mol   energy change -170 kJ/mol  (addition)
→ CC(/C=C/C#N)O[SiH3]: barrier 150 kJ/mol   energy change -160 kJ/mol  (addition)
→ C/C(O)=C/C([SiH3])C#N: barrier 159 kJ/mol   energy change -89 kJ/mol  (addition)
→ C[C@@]1(O[SiH3])C[C@H]1C#N: barrier 176 kJ/mol   energy change -135 kJ/mol
→ CC(=O)CC=C=N[SiH3]: barrier 201 kJ/mol   energy change -78 kJ/mol  (addition)
→ CC(=O)C([SiH3])C=C=N: barrier 241 kJ/mol   energy change -19 kJ/mol  (addition)

# N#C/C=C/CC#N.[SiH4]
→ N#C/C=C/C/C=N/[SiH3]: barrier 218 kJ/mol   energy change -87 kJ/mol  (addition)
→ N#CCC([SiH3])C=C=N: barrier 246 kJ/mol   energy change -15 kJ/mol  (addition)

# C[Si](C)(C)/C=C\C#N.[SiH4]
→ C[Si](C)(C)CC=C=N[SiH3]: barrier 197 kJ/mol   energy change -75 kJ/mol  (addition)
→ C[Si](C)(C)CC([SiH3])C#N: barrier 201 kJ/mol   energy change -120 kJ/mol  (addition)
→ C[Si](C)(C)/C=C\C=N\[SiH3]: barrier 219 kJ/mol   energy change -85 kJ/mol  (addition)
→ C[Si](C)(C)C([SiH3])C=C=N: barrier 239 kJ/mol   energy change -21 kJ/mol  (addition)
→ C[Si](C)(C)[C@@H]([SiH3])[C@H]1C=N1: barrier 281 kJ/mol   energy change +53 kJ/mol
→ C[Si](C)(C)/C=C(/[SiH3])C#N.[H][H]: barrier 315 kJ/mol   energy change +17 kJ/mol